Computed barriers for different R in [R]C=C with methylamine (addition) (gas phase, no zero-point energy; relative to separate molecules; lowest routes found)

R = 2-oxopropyl: C=CCC(C)=O.CN → CNC(C)CC(C)=O

barrier, kcal/mol
C=CF.CN → CNC(C)F: 45.4 ± 0.3
C=C.CN → CCNC: 49.2 ± 0.3
C=CC(C)C.CN → CNC(C)C(C)C: 49.4 ± 0.5
C=CCC(C)=O.CN → CNC(C)CC(C)=O: 50.1 ± 0.6
C=C[Si](C)(C)C.CN → CNC(C)[Si](C)(C)C: 50.8 ± 0.6
C=Cc1ccc(Cl)cc1.CN → CNC(C)c1ccc(Cl)cc1: 51.9 ± 0.8
C=CCC#N.CN → CNC(C)CC#N: 51.9 ± 0.5